Isomers, calculated energies in kJ/mol (gas phase, no zero-point energy; best shapes found; ±3 kJ/mol)

| isomer | energy |
|---|---|
| CC1=C(F)C(=O)OC1CN | 0 |
| C=C1[C@@H](F)C(=O)O[C@@H]1CN | 38 |
| C=C1C(F)=C(O)OC1CN | 122 |
| NCC(O)C1=C(F)C(=O)C1 | 152 |
| C=C(C(F)=C=O)C(O)CN | 182 |

---

| isomer | energy |
|---|---|
| CCOP(O)C(C)CC | 0 |
| CCC(CC)P(O)CO | 87 |
| CCC(C)P(O)COC | 127 |

---

| isomer | energy |
|---|---|
| F[C@@H]1NS[C@]1(F)Br | 0 |
| F[C@@H](Br)[C@]1(F)NS1 | 5 |
| F/C(=[NH+]\[S-])C(F)Br | 22 |
| F/C(=[NH+]/[S-])C(F)Br | 38 |
| FNC(=S)C(F)Br | 120 |

---

| isomer | energy |
|---|---|
| C=C(F)C1(CC)CCOC1 | 0 |
| C=C[C@@]1(CC)COC[C@H]1F | 16 |
| C=CC(CC)(CO)C(=C)F | 48 |

---

| isomer | energy |
|---|---|
| C[C@@H]1/C(=C/Br)CO[C@@H]1O | 0 |
| C/C(C=O)=C(/CO)CBr | 23 |
| C/C(C=O)=C(\CO)CBr | 26 |
| CC(=C/O)/C(=C/Br)CO | 42 |
| C/C(=C/O)C1(CBr)CO1 | 89 |
| CC1(CO)OC/C1=C\Br | 105 |

---

| isomer | energy |
|---|---|
| CC1=CC(Cl)=C(O)C1 | 0 |
| CC#CC(Cl)C(C)=O | 101 |
| C=C1O/C(=C/C)C1Cl | 132 |
| C=C(O)C(Cl)C#CC | 146 |
| C=C=C1[C@@H](Cl)[C@@]1(C)O | 228 |